Calculated barriers (electronic energies, gas phase; machine-learned potential)

C[C@H](O)[C@@]1([C@H](C)Br)CO1
  Br.C=C[C@]1([C@H](C)O)CO1   barrier 229 ± 3 kJ/mol  (loss of hydrogen bromide)
  C[C@H](O)[C@@H](C=O)[C@H](C)Br   barrier 263 ± 9 kJ/mol
  C/C(Br)=C(\CO)C(C)O   barrier 290 ± 3 kJ/mol
  C/C(O)=C(/CO)C(C)Br   barrier 299 ± 3 kJ/mol
  C=C[C@@]1([C@H](C)Br)CO1.O   barrier 309 ± 3 kJ/mol  (loss of water)
  CC=O.C[C@H](Br)[C@@H]1CO1   barrier 360 ± 3 kJ/mol  (loss of acetaldehyde)
  C.C[C@H](Br)[C@]1(C=O)CO1   barrier 397 ± 9 kJ/mol  (loss of methane)